Loss of acetaldehyde, calculated reaction energy (gas phase, electronic energies; products apart; closed-shell steps only)

(reaction energy; kJ/mol)
C/C(=C\CO)OC(C)O → C/C(O)=C\CO.CC=O: 46 ± 2
CCOC(C)(C=O)C=O → CC1(C=O)CO1.CC=O: 88 ± 2
C=COP(C)/C(C=N)=N/C → C=P/C(C=N)=N/C.CC=O: 120 ± 3
CCOCOC(C)O → CC=O.CCOCO: 52 ± 1
CCOP(C#COO)CC → CC=O.CCP=C=COO: 67 ± 3
C[C@H](O)[C@@H](S)N(C)C → CC=O.CN(C)CS: 68 ± 2